Computed activation energies (electronic energies, gas phase; relative to separate molecules)

CB(N)C(N)N(N)C=S

| product | barrier (kcal/mol) |
|---|---|
| CB(N)C(N)S/C=N\N | 36.5 ± 0.6 |
| CB(N)[C@H]1N[C@@H](S)N1N | 62.0 ± 0.7 |

* * *

C[C@H]1C[C@@](Br)(C(=O)F)O1

| product | barrier (kcal/mol) |
|---|---|
| C=CC.O=C(F)C(=O)Br | 50.8 ± 0.6 |
| C=C(Br)C(=O)F.CC=O | 60.4 ± 2.1 |

* * *

C=CC=O.N

| product | barrier (kcal/mol) |
|---|---|
| NC/C=C\O | 19.1 ± 0.3 |
| C=CC(N)O | 34.0 ± 0.3 |
| N[C@H]1C[C@H]1O | 48.5 ± 0.4 |
| CC(N)C=O | 52.2 ± 0.4 |

* * *

COc1ccc(CC(=N)[O-])cc1

| product | barrier (kcal/mol) |
|---|---|
| COc1c[c-]c(CC(N)=O)cc1 | 23.8 ± 0.8 |
| COC1=CC2NC(=O)CC2=C[CH-]1 | 30.6 ± 0.8 |
| COc1ccc(C)cc1.N#C[O-] | 46.6 ± 0.9 |
| C=C([O-])Nc1ccc(OC)cc1 | 55.9 ± 0.8 |
| COC12C=C[C-](C=C1)CC(=O)N2 | 66.0 ± 0.8 |